Calculated reaction energies (electronic energies, gas phase; relative to separate molecules; products apart, ions in contact; closed-shell steps only; ±0.7 kcal/mol)

reaction, reaction energy (kcal/mol)
O=C([O-])CCS>>O=C1CCO1.[SH-],24
O=C([O-])CCS>>[O-]/C(O)=C\CS,22
CO[C@@H](N)[C@@]1(F)O[C@@H]1CO>>COC(N)C(=O)CC=O.F,-15
CO[C@@H](N)[C@@]1(F)O[C@@H]1CO>>CO[C@@H](N)C(=O)[C@@H]1CO1.F,8
CO[C@@H](N)[C@@]1(F)O[C@@H]1CO>>CO.N=C[C@@]1(F)O[C@@H]1CO,19
CO[C@@H](N)[C@@]1(F)O[C@@H]1CO>>CO[C@@H](N)[C@@H](F)C(=O)CO,-20
CO[C@@H](N)[C@@]1(F)O[C@@H]1CO>>COC=N.OC[C@H]1O[C@H]1F,14
CO[C@@H](N)[C@@]1(F)O[C@@H]1CO>>C=C1O[C@]1(F)[C@H](N)OC.O,21
NCCCC(=O)[O-]>>[O-]C1(O)CCCN1,28
NCCCC(=O)[O-]>>NCC/C=C(\[O-])O,22
N#CP1C=CC1.O=C1CN=N1>>N#CP1CC(N2N=CC2=O)C1,-29
N#CP1C=CC1.O=C1CN=N1>>N#CP1C=CC1N1NCC1=O,-27
N#CP1C=CC1.O=C1CN=N1>>N#CP1C[C@@H]2OC3=NN(C3)[C@@H]21,41
N=C[C@@H]1CN(O)[C@@H]2N[C@H]12>>N/C=C\CN(O)C1C=N1,25
N=C[C@@H]1CN(O)[C@@H]2N[C@H]12>>N=C[C@@H]1C=N[C@@H]2N[C@H]12.O,-23
N=C[C@@H]1CN(O)[C@@H]2N[C@H]12>>N=CC1CN=CN(O)C1,-17
N=C[C@@H]1CN(O)[C@@H]2N[C@H]12>>N=CC1[CH-][NH+]=CN(O)C1,16
N=C[C@@H]1CN(O)[C@@H]2N[C@H]12>>N=CC1C=NCN(O)C1,-12
N=C[C@@H]1CN(O)[C@@H]2N[C@H]12>>N/C=C1\CN(O)[C@@H]2N[C@H]12,1
N=C[C@@H]1CN(O)[C@@H]2N[C@H]12>>N=C[C@@H]1CN=C2N[C@@H]21.O,23
C/C=C(\O)[C@@H](O)[C@@H](N)OC>>CC/C(O)=C/O.COC=N,11
C/C=C(\O)[C@@H](O)[C@@H](N)OC>>CCC(=O)[C@@H](O)[C@@H](N)OC,-11
C/C=C(\O)[C@@H](O)[C@@H](N)OC>>C/C=C(\O)C(O)C=O.CN,9
C/C=C(\O)[C@@H](O)[C@@H](N)OC>>C/C=C(O)/C=C(\N)OC.O,4
C/[S+]=C1/C=C(OC(C)(C)C)OC1=O>>C/[S+]=C1/C=C(OCC(C)C)OC1=O,7
C/[S+]=C1/C=C(OC(C)(C)C)OC1=O>>CO/C(=C\C(=C=O)SC)[O+]=C(C)C,56
CC(CN)C(=O)[O-]>>C/C(CN)=C(/[O-])O,26
CC(CN)C(=O)[O-]>>C/C(CN)=C(\[O-])O,26